Computed reactions and their energies (gas phase, no zero-point energy; reactants and products apart; closed-shell steps only; ±0.6 kcal/mol)

# CC[C@](C)([SiH3])[C@H](C)C(C)C

| product | reaction energy (kcal/mol) | kind |
|---|---|---|
| CC[C@@H](C)[SiH2][C@H](C)C(C)C | -9.6 |  |
| C/C=C(/C)[SiH3].CCC(C)C | +15.3 |  |

---

# C=CCCl.FB(F)F

| product | reaction energy (kcal/mol) | kind |
|---|---|---|
| FB(F)CC(F)CCl | +15.2 |  |
| C=CCF.FB(F)Cl | +21.5 |  |
| FCC(CCl)B(F)F | +18.3 |  |
| F.FB(F)/C=C\CCl | +28.8 |  |
| C=CC(Cl)B(F)F.F | +33.3 |  |
| C=C(C)F.FB(F)Cl | +14.7 |  |

---

# C=CC(O)N=N.O=C(Br)C#CF

| product | reaction energy (kcal/mol) | kind |
|---|---|---|
| N=N/C(O)=C/C/C(F)=C/C(=O)Br | -72.8 | addition |
| C=CC(N=N)OC(F)=C=C(O)Br | -14.2 | addition |
| N=N[C@H](O)[C@@H]1CC(F)=C=C(Br)O1 | -15.8 | [4+2] cycloaddition |
| N=N[C@H](O)[C@@H]1COC(Br)=C=C1F | -17.9 | [4+2] cycloaddition |
| N=N[C@H](O)[C@H]1COC(Br)=C=C1F | -19.6 | [4+2] cycloaddition |
| C=C/C(O)=N\N/C(=C/F)C(=O)Br | -64.4 | addition |

---

# CCC(S)C(=N)Cl

| product | reaction energy (kcal/mol) | kind |
|---|---|---|
| CCC1SC1=N.Cl | +22.7 | loss of hydrogen chloride |
| CCC(S)=C=N.Cl | +29.9 | loss of hydrogen chloride |
| C=C.N/C(Cl)=C\S | +31.8 | loss of ethylene |
| CCC(Cl)C(=N)S | +1.3 |  |
| CC[CH-][SH2+].N#CCl | +92.0 |  |
| CCC=S.N=CCl | +27.1 |  |
| CCC(S)/C=N\Cl | +28.0 |  |
| CCCS.N#CCl | +23.9 |  |

---

# CCC1C/C(=C(\C)Cl)CB1C

| product | reaction energy (kcal/mol) | kind |
|---|---|---|
| C=C=C1CB(C)C(CC)C1.Cl | +32.8 | loss of hydrogen chloride |
| C=C(CB(C)/C=C\C)C(C)Cl | +16.0 |  |

---

# CP(C)/C=C/CCl.P

| product | reaction energy (kcal/mol) | kind |
|---|---|---|
| CP(C)CC(P)CCl | -23.9 | addition |
| CP(C)C(P)CCCl | -23.9 | addition |